Isomers by computed energy, kJ/mol (gas phase, electronic energies; best shapes found; ±1.9 kJ/mol)

| isomer | energy |
|---|---|
| C/C=C1\CC(c2ccco2)O1 | 0 |
| CC#CCC(O)c1ccco1 | 18 |
| CC#CC/C(O)=C1/C=CCO1 | 77 |